Computed reactions, easiest found (electronic energies, gas phase; relative to separate molecules; products apart, ions in contact; closed-shell steps only)

Reactions of CCCC(N)/C(C)=C/S
- CCC[C@@H](N)[C@H](C)C=S: barrier 210 ± 3 kJ/mol, ΔE = 4 ± 3 kJ/mol
- CCC/C=C(/C)C(N)S: barrier 297 ± 9 kJ/mol, ΔE = 5 ± 3 kJ/mol
- CCC[C@@H]1N[C@@]1(C)CS: barrier 309 ± 3 kJ/mol, ΔE = 38 ± 3 kJ/mol
- C[C@@H]1[C@@H](S)[C@H](C)C[C@@H]1N: barrier 455 ± 3 kJ/mol, ΔE = -63 ± 3 kJ/mol

Reactions of CC[C@@H](C)ON[C@@H](C)N
- C/C=N\OC(C)CC.N: barrier 242 ± 3 kJ/mol, ΔE = 22 ± 3 kJ/mol
- CC=N.CCC(C)ON: barrier 269 ± 3 kJ/mol, ΔE = 85 ± 3 kJ/mol
- C=CNOC(C)CC.N: barrier 304 ± 3 kJ/mol, ΔE = 80 ± 3 kJ/mol
- CC[C@@H](C)O[C@H](N)NC: barrier 317 ± 3 kJ/mol, ΔE = -116 ± 3 kJ/mol

Reactions of C=C(C)/N=C(\NC)PC
- C=C(C)N/C(NC)=P\C: barrier 170 ± 3 kJ/mol, ΔE = -1 ± 3 kJ/mol
- CC/C(C)=N\C(=N)PC: barrier 277 ± 3 kJ/mol, ΔE = -45 ± 3 kJ/mol

Reactions of CCC#CC(O)(F)CC
- CCC#CC(=O)CC.F: barrier 172 ± 3 kJ/mol, ΔE = 29 ± 3 kJ/mol
- C/C=C(\O)C#CCC.F: barrier 233 ± 3 kJ/mol, ΔE = 64 ± 3 kJ/mol
- CC=C=C=C(O)CC.F: barrier 257 ± 3 kJ/mol, ΔE = 99 ± 3 kJ/mol
- C#CCC.CCC(=O)F: barrier 316 ± 3 kJ/mol, ΔE = 17 ± 3 kJ/mol
- C/C=C(/F)C#CCC.O: barrier 329 ± 3 kJ/mol, ΔE = 78 ± 3 kJ/mol
- CC.CCC#CC(=O)F: barrier 375 ± 3 kJ/mol, ΔE = 32 ± 3 kJ/mol

Reactions of C=CCC(O)(OC)PC
- C=CC.COC(=O)PC: barrier 165 ± 3 kJ/mol, ΔE = -22 ± 3 kJ/mol
- C=CCC(=O)PC.CO: barrier 180 ± 3 kJ/mol, ΔE = 34 ± 3 kJ/mol
- C=CC/C(O)=P\C.CO: barrier 216 ± 3 kJ/mol, ΔE = 71 ± 3 kJ/mol
- C=CCC(=O)OC.CP: barrier 220 ± 3 kJ/mol, ΔE = -16 ± 3 kJ/mol
- C=CC/C(O)=P/C.CO: barrier 232 ± 3 kJ/mol, ΔE = 62 ± 3 kJ/mol
- CO[C@@]1(PC)C[C@H](C)O1: barrier 289 ± 3 kJ/mol, ΔE = 11 ± 3 kJ/mol

Reactions of C/C(N)=C(/C)Cl.C/C(O)=C(/N)Br
- CC(=N)[C@@](C)(Cl)[C@](N)(Br)[C@@H](C)O: barrier 164 ± 4 kJ/mol, ΔE = -90 ± 4 kJ/mol
- C=C(O)[C@@](N)(Br)[C@@](C)(N)[C@H](C)Cl: barrier 167 ± 4 kJ/mol, ΔE = -48 ± 4 kJ/mol
- C[C@@H](N)[C@@](C)(Cl)[C@@](C)(O)C(=N)Br: barrier 174 ± 4 kJ/mol, ΔE = -69 ± 4 kJ/mol
- C=C(N)[C@@](C)(Cl)[C@@](N)(Br)[C@H](C)O: barrier 197 ± 4 kJ/mol, ΔE = -67 ± 4 kJ/mol
- C=C(Cl)[C@@](C)(N)[C@@](N)(Br)[C@H](C)O: barrier 210 ± 4 kJ/mol, ΔE = -38 ± 4 kJ/mol
- C/C(N)=C(\Cl)C[C@@](C)(O)[C@H](N)Br: barrier 339 ± 9 kJ/mol, ΔE = -109 ± 4 kJ/mol

Reactions of C=C=C1[C@@H](C)[C@@]1(C)F
- C=CC(C)(F)C#CC: barrier 167 ± 2 kJ/mol, ΔE = -67 ± 2 kJ/mol
- C=C=CC(C)(F)C=C: barrier 234 ± 3 kJ/mol, ΔE = -65 ± 2 kJ/mol
- C=C=C1C(=C)C1C.F: barrier 277 ± 2 kJ/mol, ΔE = 92 ± 2 kJ/mol

Reactions of C1=NN[SiH2]C1.NC#CCNS
- C1=[NH+][N-][SiH2]C1.N=C=CCNS: barrier 121 ± 3 kJ/mol, ΔE = 55 ± 3 kJ/mol
- C1C[SiH2][NH+]=N1.NC#CCN[S-]: barrier 123 ± 9 kJ/mol, ΔE = 111 ± 9 kJ/mol
- N/C(=C\CNS)N1C=C[SiH2]N1: barrier 156 ± 3 kJ/mol, ΔE = -131 ± 3 kJ/mol
- NC#CCN(S)C1C[SiH2]NN1: barrier 218 ± 4 kJ/mol, ΔE = -16 ± 3 kJ/mol

Reactions of CC(Br)C(O)O.OC1=NN1
- CC(Br)C(O)O.O=C1NN1: barrier 59 ± 3 kJ/mol, ΔE = -68 ± 3 kJ/mol

Reactions of CC(=N)C(C)=N.CNC1OCO1
- CC(=N)N(C)C1OCO1.CC=N: barrier 334 ± 4 kJ/mol, ΔE = 8 ± 4 kJ/mol

Reactions of CCCC(F)(Cl)C(N)=C=C=O
- CCCC(F)(Cl)C(=N)C=C=O: barrier 187 ± 3 kJ/mol, ΔE = -30 ± 3 kJ/mol
- CC[C@@H]1C(=O)C=C(N)[C@]1(F)Cl: barrier 399 ± 3 kJ/mol, ΔE = -133 ± 3 kJ/mol
- C[C@@H]1C[C@@](F)(Cl)C(N)=CC1=O: barrier 407 ± 3 kJ/mol, ΔE = -149 ± 3 kJ/mol

Reactions of C=C=C(F)/C(C)=C\O
- C=C/C(F)=C(/C)C=O: barrier 71 ± 2 kJ/mol, ΔE = -106 ± 2 kJ/mol
- C=C=C=C(C)C=O.F: barrier 150 ± 2 kJ/mol, ΔE = 36 ± 2 kJ/mol
- CC1=C(F)C1(C)C=O: barrier 178 ± 2 kJ/mol, ΔE = 51 ± 2 kJ/mol